Calculated reaction path (electronic energies, gas phase; ±3 kJ/mol)

C#C/C(=C\N)C(C)C → C=C=C(C=N)C(C)C ([1,5] hydrogen shift)

Reactant (Å):
C -1.42 2.59 0.62
C -0.99 1.48 0.37
C -0.50 0.18 0.06
C -1.18 -0.56 -0.85
N -2.36 -0.17 -1.46
C 0.75 -0.29 0.77
C 1.92 0.64 0.47
C 1.12 -1.73 0.45
H -1.79 3.55 0.85
H -0.84 -1.55 -1.11
H -2.52 -0.55 -2.37
H -2.57 0.81 -1.39
H 0.54 -0.22 1.85
H 2.80 0.36 1.05
H 2.18 0.59 -0.59
H 1.67 1.68 0.70
H 2.00 -2.02 1.03
H 1.38 -1.84 -0.60
H 0.32 -2.42 0.69

Transition state (Å), 185 kJ/mol above it:
C -1.70 2.31 -0.10
C -0.91 1.49 0.48
C -0.49 0.19 0.34
C -1.25 -0.42 -0.69
N -2.24 0.17 -1.32
C 0.81 -0.36 0.88
C 1.97 0.55 0.50
C 1.08 -1.79 0.44
H -2.47 2.97 0.24
H -0.88 -1.37 -1.08
H -2.48 -0.28 -2.20
H -1.94 1.60 -1.13
H 0.72 -0.37 1.97
H 2.90 0.20 0.96
H 2.11 0.55 -0.58
H 1.79 1.57 0.82
H 1.97 -2.17 0.95
H 1.26 -1.86 -0.63
H 0.25 -2.46 0.69

Product (Å), at 14 kJ/mol:
C -0.93 2.50 -0.84
C -0.76 1.28 -0.42
C -0.61 0.05 0.02
C -1.71 -0.93 -0.11
N -2.77 -0.71 -0.79
C 0.67 -0.45 0.66
C 1.60 0.67 1.09
C 1.38 -1.42 -0.28
H -1.34 3.27 -0.20
H -1.54 -1.87 0.42
H -3.39 -1.51 -0.73
H -0.68 2.78 -1.86
H 0.37 -1.01 1.56
H 2.48 0.26 1.59
H 1.93 1.24 0.22
H 1.10 1.36 1.77
H 2.25 -1.86 0.21
H 1.72 -0.89 -1.17
H 0.72 -2.23 -0.60

Bond lengths, start to saddle to product (Å; atoms in order): N5–H12 1.01, 1.47, 4.20; C1–H12 2.91, 1.27, 1.08


CN1CC2=C1C(N)CBB2N → C=C1B(N)BCC(N)/C1=N\C (ring opening)

Reactant (Å):
C 0.77 2.48 1.39
N 1.16 1.14 1.01
C 0.94 -0.01 1.94
C 0.32 -0.75 0.75
C 0.47 0.41 0.04
C 0.02 0.81 -1.33
N -1.25 1.56 -1.31
C -0.17 -0.44 -2.20
B -0.58 -1.79 -1.52
B -0.27 -2.01 0.15
N -0.55 -3.20 0.85
H 0.89 3.15 0.54
H 1.42 2.84 2.19
H -0.27 2.54 1.74
H 0.23 0.24 2.74
H 1.87 -0.40 2.36
H 0.77 1.47 -1.77
H -1.96 0.98 -0.88
H -1.16 2.38 -0.72
H -0.74 -0.18 -3.09
H 0.82 -0.75 -2.58
H -0.98 -2.65 -2.25
H -0.95 -4.00 0.41
H -0.36 -3.33 1.83

Transition state (Å), 119 kJ/mol above it:
C 1.25 2.60 0.97
N 1.24 1.14 0.99
C 0.46 -0.31 2.20
C 0.10 -0.73 0.88
C 0.41 0.45 0.19
C -0.12 0.87 -1.15
N -1.49 1.42 -1.08
C -0.13 -0.34 -2.11
B -0.46 -1.76 -1.53
B -0.29 -2.01 0.15
N -0.50 -3.25 0.78
H 0.92 3.00 0.01
H 2.25 2.96 1.18
H 0.58 2.99 1.74
H -0.07 0.51 2.66
H 0.99 -0.95 2.90
H 0.51 1.65 -1.58
H -2.10 0.72 -0.68
H -1.50 2.21 -0.45
H -0.68 -0.07 -3.01
H 0.90 -0.52 -2.45
H -0.70 -2.61 -2.34
H -0.74 -4.08 0.27
H -0.42 -3.40 1.77

Product (Å), at -38 kJ/mol:
C 1.79 2.61 0.22
N 1.36 1.37 0.85
C -0.01 -0.59 2.42
C 0.06 -0.60 1.08
C 0.43 0.66 0.36
C -0.41 0.94 -0.89
N -1.84 1.00 -0.58
C -0.19 -0.12 -1.97
B -0.36 -1.59 -1.50
B -0.25 -1.87 0.19
N -0.37 -3.13 0.75
H 1.51 2.73 -0.82
H 2.87 2.66 0.29
H 1.39 3.45 0.79
H 0.19 0.32 2.98
H -0.28 -1.47 2.99
H -0.15 1.92 -1.28
H -2.14 0.14 -0.14
H -2.02 1.73 0.10
H -0.76 0.15 -2.86
H 0.87 -0.10 -2.28
H -0.47 -2.45 -2.33
H -0.56 -3.95 0.19
H -0.27 -3.33 1.73

Bond lengths, start to saddle to product (Å; atoms in order): N2–C3 1.50, 2.04, 2.86


CCC(=O)[C@@]1(NS)N[C@H]1CF → CCC(=O)/C(=N/S)C(N)CF

Reactant (Å):
C 0.28 -0.09 -2.86
C -0.51 0.56 -1.72
C 0.35 0.72 -0.49
O 1.03 1.71 -0.33
C 0.38 -0.39 0.53
N 0.10 -1.71 0.02
S -1.48 -2.31 0.24
N 1.46 -0.35 1.50
C 0.10 -0.06 1.96
C -0.28 1.30 2.43
F 0.20 1.48 3.72
H 1.16 0.51 -3.08
H 0.59 -1.09 -2.59
H -0.33 -0.14 -3.75
H -1.39 -0.05 -1.48
H -0.84 1.55 -2.00
H 0.78 -2.35 0.39
H -1.82 -2.40 -1.05
H 1.96 0.53 1.36
H -0.33 -0.87 2.54
H -1.37 1.40 2.47
H 0.14 2.08 1.81

Transition state (Å), 207 kJ/mol above it:
C 0.06 -0.13 -2.86
C -0.65 0.63 -1.74
C 0.27 0.77 -0.56
O 1.02 1.71 -0.40
C 0.26 -0.36 0.44
N 0.25 -1.74 0.04
S -1.27 -2.49 0.05
N 1.38 -0.44 1.41
C 0.02 -0.10 1.89
C -0.17 1.26 2.47
F 0.37 1.30 3.74
H 0.96 0.40 -3.17
H 0.34 -1.13 -2.53
H -0.60 -0.22 -3.72
H -1.55 0.10 -1.43
H -0.91 1.64 -2.07
H 1.30 -1.59 1.06
H -1.58 -2.47 -1.26
H 2.08 0.29 1.41
H -0.45 -0.92 2.43
H -1.24 1.48 2.55
H 0.31 2.03 1.87

Product (Å), at -62 kJ/mol:
C 1.12 -0.62 -2.73
C 0.03 0.38 -2.34
C 0.13 0.72 -0.87
O 0.65 1.74 -0.48
C -0.43 -0.25 0.14
N -1.20 -1.15 -0.35
S -2.09 -2.29 0.49
N 1.35 0.12 1.86
C -0.07 -0.03 1.60
C -0.84 1.16 2.15
F -0.90 1.08 3.53
H 2.11 -0.22 -2.52
H 1.00 -1.55 -2.18
H 1.06 -0.84 -3.79
H -0.95 -0.04 -2.54
H 0.14 1.32 -2.88
H 1.85 -0.73 1.64
H -1.86 -2.01 1.79
H 1.73 0.87 1.29
H -0.40 -0.90 2.16
H -1.87 1.16 1.78
H -0.35 2.09 1.88

Changing bonds at start, saddle and product (Å; atoms numbered as listed): C5–N8 1.45, 1.49, 2.50; N6–H17 1.01, 1.48, 3.67; N8–H17 2.39, 1.20, 1.01